Lowest calculated barriers found (gas phase, electronic energies; relative to the pair in contact; products in contact; from a machine-learned potential, ±0.8 kcal/mol)

From CC(=O)[O-].COCCC(=O)F
  CC(=O)O.COC/C=C(/[O-])F   ΔE 12 kcal/mol; barrier 14 kcal/mol  (hydrogen transfer between molecules)
  COCCOC(C)=O.[C-]#[O+].[F-]   ΔE 33 kcal/mol; barrier 61 kcal/mol  (loss of fluoride)